Easiest reactions found, calculated (gas phase, electronic energies; reactants and products apart; closed-shell steps only)

reaction, barrier, reaction energy (kcal/mol)
CO[C@@H](N)O[C@@](C)(N)O >> CC(N)=O.COC(N)O  33.6 ± 0.6  -1.2 ± 0.6
CO[C@@H](N)O[C@@](C)(N)O >> COC(N)OC(C)=O.N  36.3 ± 0.7  -0.2 ± 0.6
CO[C@@H](N)O[C@@](C)(N)O >> CC(N)(O)O.COC=N  49.4 ± 0.6  10.6 ± 0.6
CO[C@@H](N)O[C@@](C)(N)O >> CC(N)(O)OC=N.CO  56.9 ± 0.6  13.4 ± 0.6
CO[C@@H](N)O[C@@](C)(N)O >> C=C(O)OC(N)OC.N  75.4 ± 0.6  23.5 ± 0.6
O=[N+]([O-])Oc1ccc(CO)cc1 >> O=NOC1C=C(CO)C=CC1=O  31.9 ± 2.2  -8.1 ± 0.8
CC1=CC(C(=S)CO)C1 >> C=C(C)/C=C/C(=S)CO  31.0 ± 0.6  -10.2 ± 0.6
CC1=CC(C(=S)CO)C1 >> CC1=C[C@H]2[C@@H]1S[C@@H]2CO  58.0 ± 0.7  1.7 ± 0.6
CC1=CC(C(=S)CO)C1 >> C[C@]12C[C@H](C1)C(=S)CO2  64.4 ± 0.6  -10.7 ± 0.6
CC1=CC(C(=S)CO)C1 >> C=O.CC1=CC(C=S)C1  99.4 ± 0.6  24.9 ± 0.6
N#Cc1ccc([N+](=O)[O-])cc1 >> N#Cc1ccc(ON=O)cc1  63.3 ± 0.8  -0.2 ± 0.8
N[C@@H]1CO[C@H]1CF >> C=CN.O=CCF  64.7 ± 2.1  5.0 ± 0.5
N[C@@H]1CO[C@H]1CF >> N=CCOCCF  93.0 ± 0.5  -2.5 ± 0.5
CC1(/C(N)=N/N)CO1 >> CC(C=O)/C(N)=N/N  47.2 ± 2.1  -17.6 ± 0.6
CC1(/C(N)=N/N)CO1 >> C=C(CO)/C(N)=N/N  59.2 ± 0.6  -9.4 ± 0.6
CC1(/C(N)=N/N)CO1 >> C/C(CO)=C(/N)N=N  69.1 ± 0.7  0.5 ± 0.6
CC1(/C(N)=N/N)CO1 >> CO/C(C)=C(\N)N=N  92.0 ± 0.6  7.2 ± 0.6
C=CC=C.CN(C)c1ccccc1 >> C=C[C@@H]1C[C@H]2C=C[C@@H]1C=C2N(C)C  33.2 ± 1.0  2.2 ± 0.9
CC(C)(Br)C#N.CC1=C(N2NO2)N1 >> CC1=NC1(/N=C/C(C)(C)Br)N1NO1  19.1 ± 0.9  -49.1 ± 0.9